Calculated relative energies of isomers, kcal/mol (gas phase, no zero-point energy; best shapes found; machine-learned potential, ±0.6 kcal/mol)

isomer,energy
O=c1ccoc(CCl)c1,0.0
OC1=C/C(=C\Cl)OC=C1,16.8
C=CO/C(C=C=O)=C\Cl,41.3
O=C1[C@@H]2CO/C(=C/Cl)[C@H]12,44.4

isomer,energy
C[C@@H]1C[C@H](S)CS[C@@H]1O,0.0
C[C@H](C[C@@H](C)S)C(O)=S,4.3
CCCC(S)CSC=O,9.0
C[C@@H](C=O)C[C@H](S)CS,12.9
C=C(S)C[C@@H](C)[C@@H](O)S,20.8
CC(C)C(O)SCC=S,22.5
CS[C@H](O)[C@H](C)CC=S,23.1